Loss of methanol: 12 computed examples (electronic energies, gas phase; products apart, ions in contact; closed-shell steps only; from a machine-learned potential)

(barrier, reaction energy; kcal/mol)
CCC(=N)C(=O)N(C)OC>>C=NC(=O)C(=N)CC.CO  67 ± 1  -10 ± 1
C=CC(=N)OC>>C=CC#N.CO  65 ± 1  14 ± 1
COCC(=O)C(C)S[SiH3]>>CC1S[SiH2]CC1=O.CO  76 ± 2  -14 ± 1
C/C=C(/COC)ON>>C=CC(=C)ON.CO  91 ± 1  13 ± 1
COC(C)OPO>>C=COPO.CO  73 ± 1  24 ± 1
CNC(N)C(=O)OC>>CN1C(=O)C1N.CO  74 ± 1  49 ± 1
COC(C)(C)C(C)S>>C=C(C)C(C)S.CO  68 ± 1  17 ± 1
CO[C@@H]1N[C@]1(C)SC>>CO.CSC1(C)C=N1  63 ± 1  26 ± 1
CO/C(C)=C(\F)SC>>C=C=C(F)SC.CO  81 ± 1  35 ± 1
COC1(OC=O)[C@@H](C)[C@@H]1C>>CC1=C(OC=O)C1C.CO  87 ± 1  46 ± 1
COSCC=S(C)(=O)[O-]>>CO.[CH]SC=S(C)(=O)[O-]  59 ± 1  27 ± 1
CO/C(O)=C(\Cl)C(=O)CCBr>>CO.O=C=C(Cl)C(=O)CCBr  57 ± 1  33 ± 1